[1,4] shift of a group, calculated (electronic energies, gas phase; closed-shell steps only; machine-learned potential, ±0.5 kcal/mol)

(reaction energy; kcal/mol)
C=CC([O-])(C=C)C1CO1 → C=CC1(C=C)OCC1[O-]: -5
C=CC([O-])(C=C)COC → C=CC(C=C)(C[O-])OC: 7
N#C[CH-]C1CCC1 → [CH2-]C[C@@H]1C[C@H]1C#N: 29
N#C[CH-]C1CCC1 → [CH2-]C[C@@H]1C[C@@H]1C#N: 35